Addition, calculated (gas phase, no zero-point energy; relative to separate molecules; machine-learned potential)

barrier, reaction energy in kcal/mol
CPOC(O)F.NSC(O)=C=O → CPO[C@H](F)OC(=O)[C@H](O)SN: 35.8 ± 0.9, -36.0 ± 0.8
C=C(S)C(C)=N.O=NC1(Cl)C=C1 → CC(=N)C(=S)C[C@H]1C[C@]1(Cl)N=O: 21.4 ± 0.9, -45.8 ± 0.8
C/N=C(\N)C=O.NPCCCO → CNC(=[NH2+])C([O-])OCCCPN: 18.7 ± 0.8, 0.5 ± 0.8
BC(=C=O)CC.SSCCl → BC(CC)C(=O)SSCCl: 41.6 ± 0.7, -13.8 ± 0.7
CNC(F)N=O.CSCC(C)=O → CN/C(F)=N\OC(C)(O)CSC: 40.0 ± 1.0, -28.9 ± 0.8
N=C=C=C=NO.N=CC(N)Cl → N=C=C=C(N=O)[C@H](N)[C@H](N)Cl: 25.2 ± 0.8, -14.5 ± 2.1